Calculated start, saddle point and product (gas phase, electronic energies; ±0.5 kcal/mol)

[NH2+]=CCBr → NC[CH+]Br ([1,2] hydrogen shift)

9
reactant, positions in Å
C 0.546 -0.187 0.281
C -0.138 -0.453 -1.001
N 0.026 0.496 1.225
Br -1.886 0.323 -1.112
H 1.543 -0.585 0.434
H -0.216 -1.533 -1.134
H 0.480 -0.063 -1.810
H 0.517 0.666 2.094
H -0.912 0.881 1.100

9
transition state, 50 kcal/mol above the reactant
C 0.461 -0.201 0.081
C -0.480 -0.706 -0.866
N 0.140 0.862 0.922
Br -2.088 0.019 -1.140
H 1.036 -1.033 0.514
H -0.187 -1.520 -1.518
H 1.174 0.116 -0.753
H 0.734 0.976 1.725
H -0.833 1.031 1.115

9
product, +48 kcal/mol relative to the reactant
C 0.444 -0.213 0.074
C -0.459 -0.617 -0.993
N 0.003 0.879 0.871
Br -2.037 0.124 -1.269
H 0.659 -1.174 0.592
H -0.186 -1.434 -1.656
H 1.401 -0.006 -0.431
H 0.773 1.378 1.291
H -0.641 0.607 1.599

Changing bonds at start, saddle and product (Å; atoms numbered as listed): C2-H7 1.09, 1.85, 2.04; C1-H7 2.10, 1.14, 1.10


CC1(O)OCCC1=N → CC(=O)C(=N)CCO

17
reactant, positions in Å
C -1.792 0.639 0.748
C -0.530 0.488 -0.057
O -0.158 1.687 -0.701
O -0.695 -0.551 -0.996
C 0.615 -0.943 -1.420
C 1.466 -0.906 -0.151
C 0.698 0.057 0.729
N 0.914 0.448 1.913
H -2.062 -0.309 1.206
H -2.604 0.958 0.097
H -1.628 1.380 1.525
H -0.902 1.960 -1.245
H 0.988 -0.240 -2.166
H 0.528 -1.930 -1.864
H 2.484 -0.562 -0.324
H 1.505 -1.883 0.329
H 1.776 0.043 2.277

17
transition state, 47 kcal/mol above the reactant
C -1.786 0.515 0.949
C -0.562 0.750 0.119
O -0.498 1.843 -0.613
O -0.684 -0.247 -1.257
C 0.651 -0.731 -1.524
C 1.306 -0.895 -0.164
C 0.733 0.205 0.695
N 1.158 0.678 1.792
H -1.844 -0.511 1.307
H -2.669 0.769 0.370
H -1.714 1.183 1.807
H -0.689 0.894 -1.503
H 1.179 0.006 -2.127
H 0.572 -1.661 -2.080
H 2.393 -0.856 -0.209
H 1.015 -1.851 0.278
H 2.043 0.247 2.056

17
product, +3 kcal/mol relative to the reactant
C -1.404 1.598 1.485
C -0.960 0.624 0.438
O -1.602 0.424 -0.576
O -0.026 -0.691 -2.595
C 1.071 -0.702 -1.715
C 0.726 -1.205 -0.303
C 0.333 -0.126 0.670
N 1.006 0.241 1.691
H -1.509 1.092 2.442
H -2.345 2.042 1.178
H -0.642 2.363 1.621
H -0.759 -0.276 -2.124
H 1.538 0.288 -1.648
H 1.802 -1.378 -2.153
H 1.594 -1.717 0.119
H -0.078 -1.936 -0.399
H 1.862 -0.307 1.770

Bond lengths, start to saddle to product (Å; atoms in order): C2-O4 1.41, 1.70, 3.43; O3-H12 0.96, 1.31, 1.90; O4-H12 2.53, 1.17, 0.96